Isomers by computed energy, kJ/mol (electronic energies, gas phase; best shapes found; machine-learned potential)

isomer,energy
CCC1=C[C@@H](O)[C@@H](N)O1,0
CCC(=O)[C@H]1[C@H](N)[C@@H]1O,44 ± 3
C/C=C(\O)[C@H]1[C@H](N)[C@@H]1O,108 ± 3
CC/C(O)=C1\[C@H](N)[C@@H]1O,157 ± 3

isomer,energy
C=C1C(F)N=CN1[SiH2]C,0
C=C1C(F)N=CN1C[SiH3],138 ± 3
C=C/C(F)=N\C=N\C[SiH3],179 ± 3
[C-]#[N+]C(F)C(=C)NC[SiH3],243 ± 3

isomer,energy
S=C1COCCO1,0
SC1=COCCO1,23 ± 2
OCCOC=C=S,120 ± 2

isomer,energy
CC/C(=N/C)C(C)NO,0
CC[C@]1(NC)ON[C@H]1C,31 ± 3
CC/C(=[NH+]/C)C(C)N[O-],120 ± 9

isomer,energy
NCC1=NN(CO)[SiH2]OC1F,0
NCC1=C(F)O[SiH2]N(CO)N1,44 ± 3
N/C=C(/NN([SiH3])CO)C(=O)F,116 ± 3
NCC1(C(=O)F)NN([SiH3])CO1,121 ± 3
NC/C(=N/N([SiH3])CO)C(=O)F,148 ± 3
NCC([SiH3])(N/N=C/O)C(=O)F,160 ± 3

isomer,energy
CC=C=C(Cl)C(C)=O,0
CC#C/C(Cl)=C(/C)O,19 ± 2
C=C(O)C(Cl)=C=CC,47 ± 2
C/C(O)=C(\Cl)C1=CC1,105 ± 2

isomer,energy
N#CC(=S)C(O)C=O,0
N#CC(=S)OCC=O,4 ± 2
N#CC(=S)O/C=C/O,41 ± 2
O=CC(O)N=C=C=S,151 ± 9
O[C@H]1N=C2C(=S)O[C@@H]21,264 ± 2

isomer,energy
CC=C=C(N)C=N,0
C=CC#CC(N)N,47 ± 2
CC=C=C1NC1N,127 ± 2
CC=C=C([NH-])C=[NH2+],142 ± 9

isomer,energy
CC1CCN(O)C1=O,0
CC1=C(O)N(O)CC1,89 ± 2
C[C@H]1CCN2O[C@]12O,115 ± 2
CC(=C=O)CCNO,151 ± 2

isomer,energy
C=C(CC)CC[SiH2]Br,0
CC[C@]1(C)C[C@@H](Br)[SiH2]1,136 ± 2
C=C(CC)CC([SiH3])Br,151 ± 2
CC[C@]1(C)C[C@]1([SiH3])Br,172 ± 2
CC[C@H]1C[C@H]1[C@H]([SiH3])Br,177 ± 2
C[C@H]1C[C@@H]1C[C@@H]([SiH3])Br,177 ± 2